Easiest reactions found, calculated (gas phase, electronic energies; relative to separate molecules; machine-learned potential)

Reactions of F.SC1=CCC1

| product | reaction energy (kJ/mol) | barrier (kJ/mol) |
|---|---|---|
| FC1(S)CCC1 | -75 ± 2 | 179 ± 2 |
| F[C@H]1CC[C@@H]1S | -70 ± 2 | 204 ± 2 |

---

Reactions of CP(C)C1=CCC1.F

| product | reaction energy (kJ/mol) | barrier (kJ/mol) |
|---|---|---|
| CP(C)C1(F)CCC1 | -64 ± 2 | 161 ± 2 |
| CP(C)[C@H]1CC[C@@H]1F | -72 ± 2 | 191 ± 2 |
| CCC=C=P(C)(C)F | -65 ± 2 | 260 ± 3 |
| C=C(CCF)P(C)C | -75 ± 2 | 320 ± 2 |
| CC/C(=C\F)P(C)C | -86 ± 2 | 339 ± 2 |

---

Reactions of C1=CCC1.F

| product | reaction energy (kJ/mol) | barrier (kJ/mol) |
|---|---|---|
| FC1CCC1 | -84 ± 2 | 191 ± 1 |
| C=CCCF | -86 ± 2 | 319 ± 1 |
| CC/C=C\F | -92 ± 2 | 344 ± 2 |